Calculated reactions (gas phase, no zero-point energy; relative to separate molecules; closed-shell steps only)

Start: ClCC1=CC1.O

| product | barrier (kcal/mol) | kind |
|---|---|---|
| O[C@@H]1C[C@H]1CCl | 42.5 ± 0.4 | addition |
| OC1(CCl)CC1 | 43.5 ± 0.4 | addition |


Start: C1=C(c2cccs2)C1.O

| product | barrier (kcal/mol) | kind |
|---|---|---|
| OC1(c2cccs2)CC1 | 48.5 ± 0.7 | addition |
| OC1C=CSC1=C1CC1 | 57.4 ± 0.8 | addition |
| OC1C=C(C2=CC2)SC1 | 64.9 ± 0.7 | addition |
| OC1CC=C(C2=CC2)S1 | 66.7 ± 0.6 | addition |
| O[C@@H]1C=CS[C@H]1C1=CC1 | 67.9 ± 0.6 | addition |
| OC1(C2=CC2)CC=CS1 | 68.7 ± 0.6 | addition |


Start: CC1COCO1

| product | barrier (kcal/mol) | kind |
|---|---|---|
| C=CCOCO | 66.9 ± 0.2 |  |
| C/C=C/OCO | 79.6 ± 0.2 |  |
| C=O.CC1CO1 | 80.4 ± 0.3 | loss of formaldehyde |
| C=C(C)OCO | 82.5 ± 0.2 |  |


Start: c1ccc(CC2COCO2)cc1

| product | barrier (kcal/mol) | kind |
|---|---|---|
| C=C(Cc1ccccc1)OCO | 83.7 ± 0.5 |  |
| OCO/C=C\Cc1ccccc1 | 85.6 ± 0.5 |  |
| O=COCCCc1ccccc1 | 85.7 ± 2.1 |  |
| COC(C=O)Cc1ccccc1 | 86.1 ± 2.1 |  |
| COCC(=O)Cc1ccccc1 | 86.7 ± 2.1 |  |


Start: CCC1COCO1

| product | barrier (kcal/mol) | kind |
|---|---|---|
| C/C=C/COCO | 67.8 ± 0.3 |  |
| CC/C=C/OCO | 79.7 ± 0.3 |  |
| C=C(CC)OCO | 82.5 ± 0.3 |  |
| CCC(C)OC=O | 84.4 ± 2.0 |  |
| CCCCOC=O | 86.2 ± 2.0 |  |
| CCC(=O)COC | 86.5 ± 2.0 |  |
| OC1CCCOC1 | 96.3 ± 0.3 |  |
| CC1COCOC1 | 97.6 ± 0.3 |  |
| OCOC1CCC1 | 104.9 ± 2.0 |  |


Start: C=CCC1COCO1

| product | barrier (kcal/mol) | kind |
|---|---|---|
| C=C/C=C/COCO | 64.6 ± 0.3 |  |
| C=CC/C=C/OCO | 80.6 ± 0.3 |  |
| C1OC[C@@H]2C[C@H]1CO2 | 83.0 ± 0.3 |  |
| C=CCC(=C)OCO | 83.5 ± 0.3 |  |
| C=CCC(=O)COC | 86.4 ± 2.0 |  |
| C=CCCCOC=O | 86.5 ± 2.0 |  |
| C=CCC(C=O)OC | 86.6 ± 2.0 |  |